Isomers by computed energy, kcal/mol (gas phase, no zero-point energy; best shapes found; ±0.5 kcal/mol)

NNC1OBC=CCO1 < N/N=C\OB1CC1CO < NN[C@H]1OC[C@H]2CB2O1
0.0, 23.1, 26.5

---

N=CC1CCCS1 < N/C=C1\CCCS1 < C=C(C=N)SCC < C=CCC(=S)CN < C=CSC(=C)CN
0.0, 1.1, 16.7, 21.7, 25.9